Computed reactions and their energies (gas phase, no zero-point energy; reactants and products apart; closed-shell steps only)

# C=CC1(C)CCC2=C1[BH2-][O+]=C2
→ C=C[C@]1(C)CCC2=COB[C@@H]21: ΔE = -16 ± 1 kcal/mol
→ C[C@H]1[C@@]2(C)CC=C3C=[O+][BH2-][C@]312: ΔE = 17 ± 1 kcal/mol
→ C=C[C@]1(C)CC=C2COB[C@H]21: ΔE = -18 ± 1 kcal/mol


# CC1CN=NO1.NC[SiH]1CO1
→ C[C@H]1N=NO[C@H]1C.NC[SiH]=O: ΔE = -15 ± 1 kcal/mol


# C[C@]1(Cl)CC=C(N)[C@@H](N)S1
→ C=C1CC=C(N)C(N)S1.Cl: ΔE = 21 ± 1 kcal/mol
→ C[C@]1(Cl)CC[C@@](N)(C=N)S1: ΔE = 0 ± 1 kcal/mol


# CC#CC1(F)PNCN=C1C
→ CC#CC1=PNCN=C1C.F: ΔE = -7 ± 1 kcal/mol
→ C/C=C1/P2NCN=C(C)C12F: ΔE = -9 ± 1 kcal/mol
→ CC#C/C(F)=C(/C)NCN=P: ΔE = 24 ± 1 kcal/mol
→ C=C=NCNPC(F)=C=CC: ΔE = 29 ± 1 kcal/mol


# CC(F)NN.CNOCCl
→ CNOCC(C)(F)NN.Cl: ΔE = -4 ± 1 kcal/mol


# NC1=C=CC=CC1CCl
→ N=C1C=CC=CC1CCl: ΔE = -43 ± 1 kcal/mol
→ NC#C/C=C\C=C\CCl: ΔE = -3 ± 1 kcal/mol
→ Nc1ccccc1CCl: ΔE = -73 ± 1 kcal/mol


# C#CC#CCBr.CC(O)NC=S
→ C[C@H](O)N[C@@H]1SC=C=C=C1CBr: ΔE = 7 ± 1 kcal/mol
→ C[C@H](O)N[C@@H]1C=C=C=C(CBr)S1: ΔE = 8 ± 1 kcal/mol
→ C#C/C=C(\CBr)OC(C)NC=S: ΔE = -31 ± 1 kcal/mol


# O=N[SiH](N=O)[C@H]1CN[C@@H]1O
→ NCC(C=O)[SiH](N=O)N=O: ΔE = -14 ± 2 kcal/mol
→ O.O=N[SiH](N=O)C1C=NC1: ΔE = 15 ± 2 kcal/mol